Computed reactant, transition state and product (electronic energies, gas phase; ±1.6 kJ/mol)

C#CC(=C)C(O)CC → C=C=C=C.CCC=O

Start (Å)
C -1.08 1.77 -2.27
C -1.25 1.06 -1.32
C -1.35 0.15 -0.21
C -2.48 0.05 0.51
C -0.11 -0.66 0.08
O 0.30 -1.37 -1.08
C 1.01 0.21 0.63
C 2.25 -0.60 0.98
H -0.97 2.42 -3.11
H -2.53 -0.66 1.33
H -3.34 0.65 0.30
H -0.37 -1.43 0.81
H 0.37 -0.74 -1.80
H 0.63 0.73 1.52
H 1.25 0.98 -0.10
H 2.64 -1.10 0.10
H 2.01 -1.36 1.73
H 3.03 0.04 1.39

Saddle point (Å), 214 kJ/mol above the start
C -0.84 0.86 -2.55
C -1.45 1.02 -1.44
C -1.54 0.55 -0.19
C -2.23 0.63 0.94
C -0.00 -0.69 -0.18
O 0.42 -0.98 -1.35
C 0.94 0.07 0.73
C 2.17 -0.78 1.02
H -0.87 1.29 -3.54
H -1.98 -0.01 1.78
H -3.04 1.32 1.05
H -0.64 -1.44 0.30
H -0.07 -0.05 -2.22
H 0.44 0.35 1.65
H 1.23 0.99 0.22
H 2.68 -1.04 0.10
H 1.89 -1.70 1.53
H 2.87 -0.24 1.67

Product (Å), +88 kJ/mol from the start
C -1.11 1.14 -2.49
C -1.59 1.13 -1.26
C -2.06 1.12 -0.08
C -2.55 1.12 1.14
C 0.55 -1.35 -0.44
O 0.62 -1.45 -1.65
C 1.25 -0.31 0.38
C 2.31 -0.95 1.26
H -1.37 1.93 -3.18
H -2.30 0.34 1.85
H -3.21 1.90 1.48
H -0.03 -2.10 0.14
H -0.43 0.36 -2.82
H 0.49 0.19 0.99
H 1.68 0.43 -0.30
H 3.10 -1.39 0.66
H 1.88 -1.74 1.89
H 2.76 -0.21 1.92

Changing bonds at start, saddle and product (Å; atoms numbered as listed): C3–C5 1.51, 1.97, 3.62; O6–H13 0.96, 1.36, 2.40; C1–H13 2.94, 1.24, 1.08


C=C1COCOC1(C)OC → CO/C(C)=C(\C)COC=O

Start (Å)
C -1.69 1.52 -0.21
C -1.18 0.32 0.06
C -2.01 -0.91 0.24
O -1.61 -1.96 -0.64
C -0.32 -1.73 -1.15
O 0.56 -1.30 -0.15
C 0.31 0.07 0.19
C 0.79 0.24 1.62
O 0.95 0.93 -0.72
C 2.37 0.84 -0.71
H -2.76 1.66 -0.31
H -1.05 2.38 -0.35
H -3.06 -0.70 0.05
H -1.91 -1.28 1.27
H 0.05 -2.69 -1.52
H -0.35 -0.99 -1.96
H 0.14 -0.33 2.29
H 1.80 -0.14 1.72
H 0.75 1.29 1.89
H 2.70 -0.20 -0.80
H 2.80 1.29 0.18
H 2.70 1.40 -1.58

Saddle point (Å), 220 kJ/mol above the start
C -1.43 0.78 -1.23
C -1.16 0.45 0.09
C -1.92 -0.77 0.52
O -1.65 -1.84 -0.45
C -0.51 -1.56 -1.18
O 0.55 -1.30 -0.48
C 0.22 0.45 0.42
C 0.76 0.02 1.75
O 0.97 1.32 -0.28
C 2.38 1.18 -0.20
H -2.44 0.64 -1.60
H -0.82 1.50 -1.75
H -2.99 -0.60 0.48
H -1.66 -1.14 1.50
H -0.41 -2.23 -2.03
H -0.85 -0.47 -1.79
H 0.06 -0.62 2.27
H 1.69 -0.53 1.62
H 0.95 0.91 2.36
H 2.67 0.17 -0.46
H 2.75 1.45 0.79
H 2.79 1.88 -0.93

Product (Å), -55 kJ/mol from the start
C -1.45 0.85 -1.47
C -0.87 0.19 -0.25
C -1.63 -1.00 0.24
O -1.54 -2.10 -0.71
C -0.47 -2.88 -0.57
O 0.37 -2.80 0.28
C 0.22 0.65 0.37
C 0.89 0.08 1.59
O 0.76 1.83 -0.10
C 2.18 1.92 -0.11
H -2.39 1.35 -1.23
H -0.77 1.59 -1.87
H -2.70 -0.79 0.27
H -1.31 -1.36 1.21
H -0.47 -3.64 -1.36
H -1.67 0.10 -2.23
H 0.36 -0.78 1.97
H 1.90 -0.23 1.36
H 0.94 0.84 2.37
H 2.62 1.07 -0.63
H 2.58 1.98 0.90
H 2.41 2.83 -0.64

Bond lengths, start to saddle to product (Å; atoms in order): C5–H16 1.09, 1.30, 3.62; O6–C7 1.43, 1.99, 3.45; C1–H16 3.34, 1.49, 1.09